Calculated relative energies of isomers, eV (gas phase, electronic energies; best shapes found; ±0.03 eV)

C/N=C(/CS)C(=O)OC < C/N=C(/CO)C(=S)OC < C/N=C1/COC1(S)OC < COC1=C(N(C)S)CO1
0.00, 0.61, 1.49, 2.54

---

CN(C)C(O)C1=NCC1 < C=NC(=C)C(O)N(C)C < CN(C)/C(O)=C1/CCN1
0.00, 0.03, 0.37

---

CC(C)C1(C)CCOC1 < C=CC(C)(CO)C(C)C < CC(C)[C@]1(C)CO[C@@H]1C
0.00, 0.43, 0.62

---

CC/N=C1\BCNC1(N)F < C/C=N/C1=[BH-]CNC1([NH3+])F < CC[NH+]=C=[BH-]CNC(=N)F < CC/N=C1\[BH-]2C[NH2+]C1(F)N2
0.00, 0.66, 0.74, 0.81

---

CC/C=C(\O)C(=O)F ≈ CCCC(=O)C(=O)F < O/C(F)=C(/O)C1CC1 < CC/C=C1\OC1(O)F < CC[C@H]1C(=O)[C@]1(O)F
0.00, 0.00, 1.67, 1.87, 2.01

---

CCC(C)(N)C(C)(C)C#N < CC[C@](C)(N)[C@]1(C)CC1=N < CCC(C)(N)NC1=C(C)C1
0.00, 1.60, 2.15

---

C=NCC(Cl)C(=O)NC < CNC(=O)C1(Cl)CNC1 < C=NCC(Cl)/C(O)=N/C < C=NC/C(Cl)=C(\O)NC < C=[NH+]C/C(Cl)=C(\[O-])NC < C=NC/C(Cl)=C(\[O-])[NH2+]C
0.00, 0.30, 0.75, 0.97, 1.78, 1.80

---

NC1=NCCNC1=O < N=C1NCCNC1=O < NC1=NCCN=C1O < C=C/N=C(/N)C(N)=O < C=C/N=C(/N)C(=N)O < C=NC(=O)/C(N)=N\C < N=CC/N=C(/N)C=O < NC1=C([O-])[NH2+]CC=N1 < N=C1N2CCNC12O
0.00, 0.15, 0.53, 0.64, 1.17, 1.58, 1.59, 2.26, 2.54

---

CC(=O)C1C=C[NH+]=C1[SiH3] < C=C1O[C@H]2C[NH+]=C([SiH3])[C@@H]12 < CC(=[OH+])C1C=CN=C1[SiH3] < CC(=[OH+])C1C=CNC1=[SiH2] < C[C@]12O[C@@H]3C=[NH+][C@@]1([SiH3])[C@@H]32
0.00, 0.99, 1.21, 1.61, 1.83

---

C/N=C/NC(Cl)C(C)=O < C/N=C\NC(Cl)C(C)=O < CNO[C@@]1(C)C=N[C@H]1Cl < CN1O[C@]2(C)[C@H](Cl)N[C@H]12
0.00, 0.29, 2.90, 2.98